Isomers by computed energy, kcal/mol (gas phase, electronic energies; best shapes found)

CS(=O)(=O)C([SiH3])c1ccccc1 < CS(=O)(=Cc1ccccc1)O[SiH3] < CS(=O)(=O)/C([SiH3])=C1\C=CC=CC1 < C=S(=O)(O)C([SiH3])c1ccccc1
0.0, 23.0 ± 0.8, 32.3 ± 0.8, 47.7 ± 0.9

C#C/C(Cl)=C\CCl < C#CC(=C)C(Cl)Cl < C#C[C@]1(Cl)C[C@@H]1Cl < ClC=C=C1CC1Cl < Cl/C=C1\[C@@H]2C[C@]12Cl
0.0, 2.2 ± 0.5, 12.0 ± 0.5, 19.1 ± 0.5, 21.5 ± 0.5

OCCC([SiH3])c1ccccc1 < O[C@H]1C[C@@H]([SiH3])C2=CCC=C[C@H]21 < [SiH3][C@H]1CCO[C@@]12C=CC=CC2
0.0, 16.4 ± 0.8, 24.6 ± 0.8

CC(=O)N/C=C\C#N < C=C(O)N/C=C\C#N < CC(=O)/N=C/C=C=N < CC(=O)N=C=CC=N
0.0, 23.3 ± 0.6, 32.4 ± 0.6, 36.6 ± 0.6

CCC(=O)SC(F)CCl < CC[C@]1(Cl)OC[C@@H](F)S1 < C/C=C(\Cl)SC(F)CO
0.0, 6.2 ± 0.6, 20.3 ± 0.7

N=C(S)C(=O)O < O=C/C(S)=N/O < O=C1ONC1S < O=C1SC1NO < O=C=C(S)NO < O=C=C([S-])[NH2+]O
0.0, 43.2 ± 0.4, 49.5 ± 0.4, 60.3 ± 0.4, 67.5 ± 0.4, 89.5 ± 0.5

Cc1cn[nH]c1O < CC(=C=N)C(=N)O < Cc1[c-][nH+][nH]c1O < CC1=[C-]N[NH2+]C1=O < CC1=[C-][NH+]=NC1O
0.0, 12.0 ± 0.5, 46.6 ± 0.5, 68.2 ± 0.5, 79.2 ± 0.5

CC1(CN)CCSN1 < NCC1CCSNC1 < C=C(CN)CCSN < C=C(CC)CNSN < CC1(CCSN)CN1
0.0, 0.8 ± 0.6, 14.9 ± 0.6, 17.7 ± 0.6, 22.4 ± 0.6

CCC(=O)C(=O)C1(C)CCC1 < C/C=C(\O)C(=O)C1(C)CCC1 < CC1(C2(O)CCC2=O)CCC1
0.0, 1.4 ± 0.4, 14.0 ± 0.4

C=C1CC1C(C)=C=S < C/C=C1\SCC12C=C2 < CC#CSCC1=CC1
0.0, 7.5 ± 0.6, 27.5 ± 0.6